Calculated barriers for different R in [R]C=O with acetic acid (addition) (gas phase, electronic energies; relative to separate molecules; lowest routes found)

R = chloromethyl: CC(=O)O.O=CCCl → CC(=O)OC(O)CCl

| R | barrier (kcal/mol) | reaction energy (kcal/mol) |
|---|---|---|
| trifluoromethyl | 4.8 ± 0.7 | -16.7 ± 0.7 |
| H | 7.2 ± 0.2 | -16.7 ± 0.2 |
| chloromethyl | 7.6 ± 0.6 | -15.0 ± 0.6 |
| carboxymethyl | 7.6 ± 0.4 | -11.5 ± 0.4 |
| formyl | 7.8 ± 0.3 | -13.3 ± 0.3 |
| isopropyl | 9.0 ± 0.4 | -13.6 ± 0.4 |
| allyl | 10.1 ± 0.4 | -14.5 ± 0.4 |
| 2-furyl | 10.4 ± 0.4 | -8.3 ± 0.4 |
| 2-hydroxyethyl | 11.3 ± 0.4 | -10.8 ± 0.4 |
| 4-fluorophenyl | 11.6 ± 0.9 | -8.4 ± 0.9 |